Partners for CP(C)CN: lowest computed barriers found (electronic energies, gas phase; reactants and products apart; closed-shell steps only; from a machine-learned potential)

- formonitrile oxide → CP1(C)(CN)C=NO1 (barrier 12 ± 1 kcal/mol, reaction energy -24 ± 1 kcal/mol)
- silane → CP(C)CN[SiH3].[H][H] (barrier 40 ± 1 kcal/mol, reaction energy -7 ± 1 kcal/mol)
- acetic acid → CC(=O)NCP(C)C.O (barrier 40 ± 1 kcal/mol, reaction energy -6 ± 1 kcal/mol)
- cyclopentadiene → CP(C)CNC1C=CCC1 (barrier 41 ± 1 kcal/mol, reaction energy -14 ± 1 kcal/mol)
- isoprene → C=C(C)C(C)P(=C)(C)CN (barrier 55 ± 2 kcal/mol, reaction energy 6 ± 1 kcal/mol)
- 1-methoxybutadiene → CO/C=C/CCNCP(C)C (barrier 56 ± 1 kcal/mol, reaction energy -13 ± 1 kcal/mol)
- N,N-dimethylvinylamine → CN(C)CCNCP(C)C (barrier 63 ± 1 kcal/mol, reaction energy -14 ± 1 kcal/mol)
- hydrogen sulfide → CN.CP(C)S (barrier 69 ± 1 kcal/mol, reaction energy -10 ± 1 kcal/mol)
- methanol → CN.COP(C)C (barrier 72 ± 1 kcal/mol, reaction energy -10 ± 1 kcal/mol)
- ethanol → C.CCOP(C)CN (barrier 74 ± 1 kcal/mol, reaction energy -11 ± 1 kcal/mol)